Isomers, calculated energies in kcal/mol (gas phase, no zero-point energy; best shapes found; from a machine-learned potential, ±0.6 kcal/mol)

| isomer | energy |
|---|---|
| C=C(Cl)/C(C)=C(/N)C=S | 0.0 |
| CC1=C(Cl)CC1(N)C=S | 13.0 |
| C[C@]12SC[C@@]1(N)C=C2Cl | 13.1 |
| C[C@]12C(Cl)=C[C@@]1(N)[C@H]2S | 36.3 |